Hydrogen shift, carried by another molecule: 5 computed examples (electronic energies, gas phase; relative to separate molecules; machine-learned potential, ±4 kJ/mol)

barrier in kJ/mol
- C#[N+][O-].CN=C=O → CN=C=O.[C-]#[N+]O: 190
- C/N=C1/N=CC1=O.CSSC(=N)O → C/N=C1/N=CC1=O.CSSC(N)=O: 109
- CC(N)SCP.NC1=C(CS)C1 → CC(N)SCP.N=C1CC1CS: 209
- C#[N+][O-].O=C=NCc1ccco1 → O=C=NCc1ccco1.[C-]#[N+]O: 181
- CN(C)C.O=C=NCC=O → CN(C)C.O=C=N/C=C\O: 67